Calculated reactions (electronic energies, gas phase; products apart; ±0.8 kcal/mol)

CC/C(C)=C(\O)[C:1](C)([NH2:2])[O:3]C → CC/C(C)=C(\O)[C:1](C)=[NH:2].C[OH:3] (loss of methanol): broken C1–O3, N2–H4; formed O3–H4; Ea = 51.5 kcal/mol, ΔE = 9.1 kcal/mol

CC/[C:1](C)=C(/C(C)(N)OC)[OH:2] → CC[C@H:1](C)C([C@@](C)(N)OC)=[O:2] ([1,3] hydrogen shift): broken O2–H3; formed C1–H3; Ea = 63.1 kcal/mol, ΔE = -10.3 kcal/mol

COC(C)(N)/C(=C(\C)[CH2:2][CH3:1])[OH:3] → COC(C)(N)C(C(C)=[CH2:2])=[O:3].[CH4:1] (loss of methane): broken C1–C2, O3–H4; formed C1–H4; Ea = 70.2 kcal/mol, ΔE = 10.3 kcal/mol

CC/C(C)=C(\O)[C:1](OC)([CH3:2])[NH2:3] → CC/C(C)=C(\O)[CH:1](OC)[CH2:2][NH2:3] (rearrangement): broken C1–N3, C2–H4; formed C1–H4, C2–N3; Ea = 114.4 kcal/mol, ΔE = 6.0 kcal/mol